Easiest reactions found, calculated (electronic energies, gas phase; products apart; ±0.019 eV)

C=CCOC(C=C)CC(=O)O
- C=CC.C=CC(=O)CC(=O)O: activation energy 1.99 eV   energy change -0.02 eV  (loss of propene)
- O=C(O)CC1CCCC=CO1: activation energy 2.06 eV   energy change -1.00 eV
- C=CCO[C@@H]1CC(=O)O[C@@H]1C: activation energy 2.64 eV   energy change -0.40 eV
- C=C/C=C\C(=O)O.C=CCO: activation energy 2.87 eV   energy change 0.56 eV
- C=CCOC1CCOC(=O)C1: activation energy 2.92 eV   energy change -0.23 eV
- C=CCOC1C=C(O)OCC1: activation energy 3.28 eV   energy change 0.48 eV
- C=CCOC(C)C=C.O=C=O: activation energy 3.50 eV   energy change -0.21 eV  (loss of carbon dioxide)

---

C=CCOC/C=C/C(=O)OC
- COC(=O)C1CC=COCC1: activation energy 1.93 eV   energy change -0.92 eV
- C=CC=O.C=CCC(=O)OC: activation energy 2.01 eV   energy change 0.13 eV
- C=C=C.COC(=O)/C=C/CO: activation energy 3.56 eV   energy change 1.10 eV